Calculated barriers (electronic energies, gas phase; from a machine-learned potential, ±0.5 kcal/mol)

C=[C:1]=C(S)CN[NH2:2] → C=[CH:1]C(=[SH+])CN[NH-:2] ([1,5] hydrogen shift): broken N2–H3; formed C1–H3; barrier 29.4 kcal/mol

C=[C:1]=C(CNN)[SH:2] → C=[CH:1]C(CNN)=[S:2] ([1,3] hydrogen shift): broken S2–H3; formed C1–H3; barrier 48.6 kcal/mol

NNCC(=[C:2]=[CH2:1])[SH:3] → NNCC1=[C:2]([CH3:1])[S:3]1 (rearrangement): broken S3–H4; formed C1–H4, C2–S3; barrier 57.8 kcal/mol

C=C=C(S)[CH2:1][NH:2][NH2:3] → C=C=C(S)[CH:1]=[NH:2].[NH3:3] (loss of ammonia): broken C1–H4, N2–N3; formed N3–H4; barrier 66.9 kcal/mol